Lowest calculated barriers found (gas phase, no zero-point energy; products apart; closed-shell steps only)

Start: CN(/C=C/O)CB(O)O

| product | barrier (kJ/mol) | reaction energy (kJ/mol) | kind |
|---|---|---|---|
| C/[N+](=C/CO)CB([O-])O | 115 ± 3 | 47 ± 3 | [1,6] hydrogen shift |
| CN1CB(O)OC1CO | 139 ± 3 | -26 ± 3 |  |
| C/[N+](C=[B-](O)O)=C/CO | 185 ± 3 | 62 ± 3 | [1,4] hydrogen shift |
| CN1CB(O)OC(O)C1 | 256 ± 3 | -66 ± 3 |  |
| CN(CC=O)CB(O)O | 283 ± 3 | -37 ± 3 | [1,3] hydrogen shift |
| C#CN(C)CB(O)O.O | 322 ± 3 | 124 ± 3 | loss of water |

Start: CC(C)/C=C/N(C)C[N+](=O)[O-]

| product | barrier (kJ/mol) | reaction energy (kJ/mol) | kind |
|---|---|---|---|
| CC(C)/C=C/N(C)CON=O | 152 ± 3 | -2 ± 3 | [1,2] shift of a group |
| C=N/C=C/C(C)C.CON=O | 379 ± 3 | 90 ± 3 |  |
| CC(C)/C=C/[N+](C)([O-])CN=O | 398 ± 3 | 215 ± 3 | [1,3] shift of a group |

Start: C=CN(C)COC(F)(F)F

| product | barrier (kJ/mol) | reaction energy (kJ/mol) | kind |
|---|---|---|---|
| C/N=C/OC(F)(F)F.C=C | 362 ± 9 | 80 ± 3 | loss of ethylene |

Start: CN(/C=C/S(C)(=O)=O)CCCO

| product | barrier (kJ/mol) | reaction energy (kJ/mol) | kind |
|---|---|---|---|
| C=O.CCN(C)/C=C/S(C)(=O)=O | 409 ± 4 | 77 ± 4 | loss of formaldehyde |

Start: COCN(C)/C=C/CC#N

| product | barrier (kJ/mol) | reaction energy (kJ/mol) | kind |
|---|---|---|---|
| COCN(C)[C@@H]1C[C@@H]1C#N | 288 ± 3 | 44 ± 3 |  |
| C/N=C/C(CC#N)COC | 349 ± 9 | -15 ± 3 | [1,3] shift of a group |
| C/N=C/C(C)CC#N.C=O | 350 ± 3 | 17 ± 3 | loss of formaldehyde |
| COCN(C)C1=CC[C]N1 | 397 ± 3 | 153 ± 3 |  |

Start: C=CN(C)CCc1ccccc1

| product | barrier (kJ/mol) | reaction energy (kJ/mol) | kind |
|---|---|---|---|
| C/C=N/C.C=Cc1ccccc1 | 211 ± 4 | 57 ± 4 |  |

Start: CN(/C=C\CCl)CC1CCC1

| product | barrier (kJ/mol) | reaction energy (kJ/mol) | kind |
|---|---|---|---|
| C/N=C\CCCl.C=C1CCC1 | 274 ± 4 | 79 ± 3 |  |
| C=C.C=CCN(C)/C=C\CCl | 294 ± 9 | 103 ± 3 | retro-[2+2] cycloaddition |

Start: C#CC/C=C/N(C)CSC

| product | barrier (kJ/mol) | reaction energy (kJ/mol) | kind |
|---|---|---|---|
| CSCN(C)C1C=CC=C1 | 280 ± 3 | -109 ± 3 |  |

Start: CN(/C=C/CF)CC#N

| product | barrier (kJ/mol) | reaction energy (kJ/mol) | kind |
|---|---|---|---|
| C=C=NC(/C=N\C)CF | 227 ± 3 | 107 ± 3 | [3,3] sigmatropic shift |
| C=C=N.C=N/C=C/CF | 300 ± 3 | 171 ± 3 |  |
| C=C=CN(C)CC#N.F | 319 ± 3 | 109 ± 3 | loss of hydrogen fluoride |
| FC/C=C/N1C[C]NC1 | 333 ± 3 | 150 ± 3 |  |

Start: C=CC/C=C\N(C)CC=C

| product | barrier (kJ/mol) | reaction energy (kJ/mol) | kind |
|---|---|---|---|
| C=CCC(/C=N\C)CC=C | 200 ± 3 | -36 ± 3 | [3,3] sigmatropic shift |
| C=CC[N+]1(C)C=C[CH-]CC1 | 279 ± 3 | 118 ± 3 |  |
| C#C.C=CCN(C)CC=C | 330 ± 3 | 167 ± 3 | loss of acetylene |

Start: C=CCCN(C)/C=C/CN

| product | barrier (kJ/mol) | reaction energy (kJ/mol) | kind |
|---|---|---|---|
| C/N=C/CCN.C=CC=C | 232 ± 3 | 48 ± 3 | loss of butadiene |
| CC1CCN(/C=C/CN)C1 | 267 ± 9 | -83 ± 3 |  |
| CN1CCC=CC(CN)C1 | 439 ± 3 | -60 ± 3 |  |

Start: CSCN(C)/C=C\C1CO1

| product | barrier (kJ/mol) | reaction energy (kJ/mol) | kind |
|---|---|---|---|
| CSCN(C)/C=C\CC=O | 181 ± 9 | -87 ± 3 |  |
| CSCN(C)/C=C\C(C)=O | 268 ± 9 | -132 ± 3 |  |